Easiest reactions found, calculated (electronic energies, gas phase; reactants and products apart; closed-shell steps only; machine-learned potential)

{"reactant": "CC(N)(O)C1(C)CCC1", "reactions_ev": [{"product": "CC(=O)C1(C)CCC1.N", "reaction_energy": 0.29, "barrier": 1.74, "error": 0.03, "type": "loss of ammonia"}, {"product": "CC(=N)C1(C)CCC1.O", "reaction_energy": 0.54, "barrier": 2.18, "error": 0.03, "type": "loss of water"}, {"product": "C.CC1(C(N)=O)CCC1", "reaction_energy": -0.21, "barrier": 3.33, "error": 0.03, "type": "loss of methane"}, {"product": "C=C(O)C1(C)CCC1.N", "reaction_energy": 0.78, "barrier": 3.36, "error": 0.03, "type": "loss of ammonia"}, {"product": "CC(N)=O.CC1CCC1", "reaction_energy": -0.02, "barrier": 3.43, "error": 0.03}, {"product": "CC(=N)O.CC1CCC1", "reaction_energy": 0.43, "barrier": 4.13, "error": 0.03}]}
{"reactant": "C=CN(N)C=C=N", "reactions_ev": [{"product": "N=C1C[C@H]2[C@@H]1N2N", "reaction_energy": 0.12, "barrier": 1.53, "error": 0.02}, {"product": "C[C@H]1[C@@H](C#N)N1N", "reaction_energy": -0.96, "barrier": 1.54, "error": 0.02}, {"product": "C=C/N=C\\C#N.N", "reaction_energy": -1.52, "barrier": 1.61, "error": 0.02, "type": "loss of ammonia"}, {"product": "C=CN([NH3+])C#C[NH-]", "reaction_energy": 2.56, "barrier": 2.79, "error": 0.02, "type": "[1,3] hydrogen shift"}]}
{"reactant": "C/N=C/C(C)(/N=C\\N)OC", "reactions_ev": [{"product": "C/N=C/C(C)=N/CN.C=O", "reaction_energy": 0.85, "barrier": 2.45, "error": 0.03, "type": "loss of formaldehyde"}]}
{"reactant": "CCN1C(C)C1(C)C", "reactions_ev": [{"product": "C/C=[N+](/CC)[C-](C)C", "reaction_energy": 1.22, "barrier": 2.14, "error": 0.03, "type": "ring opening"}, {"product": "C/C=N/C(C)(C)CC", "reaction_energy": -0.64, "barrier": 2.84, "error": 0.09}, {"product": "C=C(C)C(C)NCC", "reaction_energy": -0.31, "barrier": 2.88, "error": 0.02}, {"product": "C=CC(C)(C)NCC", "reaction_energy": -0.2, "barrier": 2.98, "error": 0.02}]}
{"reactant": "CC[C@H](C)[C@](C)([SiH3])COC", "reactions_ev": [{"product": "C=O.CCC(C)C(C)(C)[SiH3]", "reaction_energy": 0.42, "barrier": 3.65, "error": 0.03, "type": "loss of formaldehyde"}, {"product": "CCCC.COCC(C)=[SiH2]", "reaction_energy": 1.67, "barrier": 3.68, "error": 0.09}, {"product": "CCC(C)C(C)=[SiH2].COC", "reaction_energy": 1.79, "barrier": 3.71, "error": 0.09}]}
{"reactant": "O=C=NC1(S)OC2CN1C2", "reactions_ev": [{"product": "O=C=NC(=S)N1CC(O)C1", "reaction_energy": -1.13, "barrier": 1.31, "error": 0.03}, {"product": "O=C=NC1([S-])OC2C[NH+]1C2", "reaction_energy": 0.6, "barrier": 1.58, "error": 0.03, "type": "[1,3] hydrogen shift"}]}
{"reactant": "C=P.COCC(C)=O", "reactions_ev": [{"product": "CO/C=C(/C)OPC", "reaction_energy": -1.07, "barrier": 1.08, "error": 0.02, "type": "addition"}, {"product": "C=C(COC)OPC", "reaction_energy": -0.98, "barrier": 1.21, "error": 0.02, "type": "addition"}, {"product": "C=C(COC)OCP", "reaction_energy": -0.06, "barrier": 1.67, "error": 0.02, "type": "addition"}, {"product": "COCC(=O)CPC", "reaction_energy": -1.22, "barrier": 3.04, "error": 0.02, "type": "addition"}]}
{"reactant": "CN.COCS(C)=O", "reactions_ev": [{"product": "CNCOC.CSO", "reaction_energy": -0.22, "barrier": 2.42, "error": 0.09}]}